Calculated relative energies of isomers, kcal/mol (electronic energies, gas phase; best shapes found; from a machine-learned potential, ±0.6 kcal/mol)

| isomer | energy |
|---|---|
| C#CC(C)(N=C)C(C)C | 0.0 |
| C#C[C@@]1(C)[C@H](C)CN1C | 9.5 |
| C=NC1(C)C=C1C(C)C | 13.2 |